Loss of ketene, calculated reaction energy (gas phase, no zero-point energy; products apart; closed-shell steps only; machine-learned potential, ±0.6 kcal/mol)

reaction energy in kcal/mol
C#COC(CC)OCF>>C/C=C\OCF.C=C=O  -12.0
C#CO[C@@H](C)[C@@H](C)C#C>>C#C/C(C)=C\C.C=C=O  -19.6
C#CO[C@@H](C)[C@@H](C)C#C>>C#CC(C)C=C.C=C=O  -12.8
C#COC(CC)OCF>>C/C=C/OCF.C=C=O  -11.3
CCC(CC)C(=O)OC(C)=O>>C=C=O.CCC(CC)C(=O)O  +25.1
C=C(O)NNC>>C=C=O.CNN  +19.0
C=C(O)N1C=C(C)C1>>C=C=O.CC1C=NC1  +11.5
O=C(Br)CP>>C=C=O.PBr  +19.3
CC(=O)N(C)C(C)=O>>C=C=O.CNC(C)=O  +31.3
CC(C)(CF)CC=O>>C=C=O.CC(C)CF  +21.3
C=C(O)CC(Cl)(Cl)CC>>C=C=O.CCC(C)(Cl)Cl  +14.5